Calculated reactions, lowest barriers found (gas phase, no zero-point energy; relative to the pair in contact; products in contact)

{
 "reactant": "S=C=NCCc1ccccc1.[Cl-]",
 "reactions_kcal_mol": [
  {
   "product": "ClCCc1ccccc1.N#C[S-]",
   "barrier": 26,
   "reaction_energy": 1,
   "error": 1,
   "type": "substitution at carbon"
  },
  {
   "product": "Cl.[S-]/C=N/C=C\\c1ccccc1",
   "barrier": 73,
   "reaction_energy": 32,
   "error": 2
  }
 ]
}
{
 "reactant": "CC(C)CN=C=S.[C-]#N",
 "reactions_kcal_mol": [
  {
   "product": "CC(C)C/N=C(/[S-])C#N",
   "barrier": 12,
   "reaction_energy": -12,
   "error": 1,
   "type": "addition"
  },
  {
   "product": "CC(C)CC#N.N#C[S-]",
   "barrier": 25,
   "reaction_energy": -37,
   "error": 1,
   "type": "substitution at carbon"
  },
  {
   "product": "CC(C)CN(C#N)[C-]=S",
   "barrier": 43,
   "reaction_energy": 28,
   "error": 1,
   "type": "addition"
  },
  {
   "product": "C.C=C(C)C#N.N#C[S-]",
   "barrier": 82,
   "reaction_energy": -15,
   "error": 1,
   "type": "loss of methane"
  },
  {
   "product": "C.CC(C#N)/C=N\\[C-]=S",
   "barrier": 107,
   "reaction_energy": 22,
   "error": 2
  }
 ]
}
{
 "reactant": "CS(=O)(=O)CN=C=S.[Cl-]",
 "reactions_kcal_mol": [
  {
   "product": "CS(=O)(=O)CCl.N#C[S-]",
   "barrier": 33,
   "reaction_energy": 8,
   "error": 1,
   "type": "substitution at carbon"
  },
  {
   "product": "CS(=O)([O-])=CN=C=S.Cl",
   "barrier": 57,
   "reaction_energy": 25,
   "error": 1,
   "type": "hydrogen shift, carried by another molecule"
  },
  {
   "product": "CCl.O=S([O-])CN=C=S",
   "barrier": 66,
   "reaction_energy": 21,
   "error": 1,
   "type": "substitution at carbon"
  }
 ]
}
{
 "reactant": "CS(=O)CN=C=S.C[S-]",
 "reactions_kcal_mol": [
  {
   "product": "CS/C([S-])=N\\CS(C)=O",
   "barrier": 4,
   "reaction_energy": -15,
   "error": 1,
   "type": "addition"
  },
  {
   "product": "CSCS(C)=O.N#C[S-]",
   "barrier": 24,
   "reaction_energy": -32,
   "error": 1,
   "type": "substitution at carbon"
  },
  {
   "product": "CS.CS/C=N\\C([O-])=S",
   "barrier": 34,
   "reaction_energy": -29,
   "error": 1
  }
 ]
}
{
 "reactant": "C=CCN=C=S.C=[NH2+]",
 "reactions_kcal_mol": [
  {
   "product": "[NH3+]CC/C=C\\N=C=S",
   "barrier": 23,
   "reaction_energy": -24,
   "error": 1,
   "type": "addition"
  },
  {
   "product": "C[NH2+]C/C=C\\N=C=S",
   "barrier": 29,
   "reaction_energy": -20,
   "error": 1,
   "type": "addition"
  },
  {
   "product": "NC/[S+]=C1/CCC=N1",
   "barrier": 42,
   "reaction_energy": -16,
   "error": 1
  },
  {
   "product": "C=[NH+]CCCN=C=S",
   "barrier": 50,
   "reaction_energy": -13,
   "error": 1,
   "type": "addition"
  }
 ]
}
{
 "reactant": "C[S-].OCCCN=C=S",
 "reactions_kcal_mol": [
  {
   "product": "CS/C([S-])=N\\CCCO",
   "barrier": 0,
   "reaction_energy": -18,
   "error": 1,
   "type": "addition"
  },
  {
   "product": "CS.[S-]C1=NCCCO1",
   "barrier": 9,
   "reaction_energy": -10,
   "error": 1
  },
  {
   "product": "CSCCCO.N#C[S-]",
   "barrier": 16,
   "reaction_energy": -38,
   "error": 1,
   "type": "substitution at carbon"
  }
 ]
}